Ring closure (ring of 6), calculated barrier and reaction energy (gas phase, no zero-point energy; closed-shell steps only; machine-learned potential)

(barrier, reaction energy; kcal/mol)
C=C/C(Cl)=C(C=O)/N=N\C[SiH3] | [SiH3]C/N=N\C1=COCC=C1Cl | 23.0 ± 0.8 | -9.5 ± 0.8
C#CC(=S)C(C)(CC)NN | CCC1(C)N[NH2+]C=C=C1[S-] | 31.8 ± 0.7 | 28.2 ± 0.7
C=C=C(C#CF)SCNN | C=C1[NH2+]NCSC1=C=[C-]F | 33.6 ± 0.7 | 18.6 ± 0.7
C#CC(C)C#C/N=C(/N)C=C | C#CC(C)C1=C=NC(N)=CC1 | 35.1 ± 0.8 | 12.0 ± 0.8
C=C(/C=C\C(C=S)=C\C)CN | CC1CC(CN)=CC=C1C=S | 38.6 ± 2.2 | -29.1 ± 0.8
C=C(O)SB(C)/C(F)=C\C | C[B-]1=C(F)C(C)CC(O)=[S+]1 | 41.3 ± 0.7 | 14.4 ± 0.7
O=C/C(Cl)=C1\C=CSC1(O)O | OC1(O)SC2C=C1C(Cl)=CO2 | 61.0 ± 0.8 | 57.9 ± 0.8
C=CC#CC1NCO1 | C1=[C-]C2OC[NH+]2CC=1 | 63.1 ± 0.6 | 59.4 ± 0.6